Loss of carbon dioxide, calculated (electronic energies, gas phase; products apart; closed-shell steps only)

(barrier, reaction energy; kcal/mol)
N#C[SiH2]OCCC(=O)O | CCO[SiH2]C#N.O=C=O | 78.9 ± 0.6 | -4.2 ± 0.6
C=C1[SiH2]NOC1OC=O | CC1=CON[SiH2]1.O=C=O | 42.5 ± 0.7 | -23.2 ± 0.6
O=C(O)CCO[SiH3] | CCO[SiH3].O=C=O | 76.9 ± 0.5 | -5.3 ± 0.5
C[C@H]1C[C@H](C(=O)O)O1 | CC1CCO1.O=C=O | 80.8 ± 0.3 | -2.9 ± 0.3
CC(=C=S)SC(=O)O | CC1SC1=S.O=C=O | 32.3 ± 0.6 | -10.3 ± 0.6
N#C[SiH2]OCC(=O)O | CO[SiH2]C#N.O=C=O | 83.2 ± 0.6 | -4.2 ± 0.6
O=C(O)CCO[SiH2]F | CCO[SiH2]F.O=C=O | 79.6 ± 0.6 | -4.9 ± 0.6
CC(=C=S)SC(=O)O | CC(=S)C=S.O=C=O | 40.9 ± 2.1 | -10.6 ± 0.6
O=C(O)CO[SiH2]CO | CO[SiH2]CO.O=C=O | 83.5 ± 0.6 | -2.5 ± 0.6
O=C(O)C[SiH2]OCOC(F)(F)F | C[SiH2]OCOC(F)(F)F.O=C=O | 75.3 ± 0.8 | -6.9 ± 0.8
O=C1OCC(O[SiH2]F)S1 | F[SiH2]OC1CS1.O=C=O | 69.4 ± 0.7 | 0.4 ± 0.6
CC(=C=S)SC(=O)O | CC(S)=C=S.O=C=O | 41.8 ± 0.6 | -2.2 ± 0.6